Easiest reactions found, calculated (gas phase, no zero-point energy; products apart; closed-shell steps only)

NN(C=O)C(P)=C=S

| product | reaction energy (kcal/mol) | barrier (kcal/mol) | kind |
|---|---|---|---|
| NN(C=O)C(=P)C=S | -6 ± 1 | 38 ± 1 | [1,3] hydrogen shift |
| N/N=C/O.P=C=C=S | 31 ± 1 | 45 ± 1 |  |
| N/N=C/OSC#CP | 37 ± 1 | 51 ± 1 | [3,3] sigmatropic shift |
| NN(C=O)C1=[PH]=C1S | 6 ± 1 | 56 ± 1 |  |
| NN1COPC1=C=S | 0 ± 1 | 70 ± 1 |  |

---

N#CCC(F)CCO

| product | reaction energy (kcal/mol) | barrier (kcal/mol) | kind |
|---|---|---|---|
| F.N#C/C=C/CCO | 13 ± 1 | 59 ± 1 | loss of hydrogen fluoride |
| F.N#CC/C=C/CO | 16 ± 1 | 65 ± 1 | loss of hydrogen fluoride |
| C=CC(F)CC#N.O | 14 ± 1 | 69 ± 1 | loss of water |
| N=C=CC(F)CCO | 26 ± 1 | 75 ± 1 |  |
| C=C=N.OC/C=C/F | 53 ± 1 | 75 ± 1 |  |
| C=O.CC(F)CC#N | 18 ± 1 | 96 ± 1 | loss of formaldehyde |

---

CC(C)C1=CCN1

| product | reaction energy (kcal/mol) | barrier (kcal/mol) | kind |
|---|---|---|---|
| C=CC(=N)C(C)C | -19 ± 1 | 31 ± 1 | ring opening |
| CC(C)=C1[CH-]C[NH2+]1 | 51 ± 1 | 80 ± 1 | [1,3] hydrogen shift |

---

OB(O)[C@H](F)C[C@H]1CO1

| product | reaction energy (kcal/mol) | barrier (kcal/mol) | kind |
|---|---|---|---|
| O=CCCC(F)B(O)O | -22 ± 1 | 60 ± 2 |  |
| CC(=O)CC(F)B(O)O | -27 ± 1 | 63 ± 2 |  |
| OC/C=C/C(F)B(O)O | -7 ± 1 | 69 ± 1 |  |
| OC/C=C\C(F)B(O)O | -11 ± 1 | 70 ± 1 |  |